Computed reactions, easiest found (gas phase, no zero-point energy; reactants and products apart; closed-shell steps only; machine-learned potential)

reactant: CCC(C)CC(C)(C)CC
product: C=C(C)CC(C)CC.CC
reaction energy: 18.7 ± 0.4 kcal/mol
barrier: 109.3 ± 0.4 kcal/mol

reactant: NOCCF
product: C=CON.F
reaction energy: 9.6 ± 0.3 kcal/mol
barrier: 66.1 ± 0.4 kcal/mol

reactant: NOCCF
product: N.O=CCF
reaction energy: -29.7 ± 0.3 kcal/mol
barrier: 69.2 ± 0.3 kcal/mol

reactant: NOCCF
product: CC(F)ON
reaction energy: -13.2 ± 0.3 kcal/mol
barrier: 79.8 ± 0.4 kcal/mol

reactant: C1NOC12N=N2.C=CC(Br)=C=O
product: O=C1C(Br)=CCN2N1C21CNO1
reaction energy: -37.5 ± 0.8 kcal/mol
barrier: 14.7 ± 0.9 kcal/mol

reactant: C1NOC12N=N2.C=CC(Br)=C=O
product: C=CC1(Br)C(=O)ONCC2=NN21
reaction energy: -34.6 ± 0.8 kcal/mol
barrier: 32.4 ± 0.8 kcal/mol

reactant: C1NOC12N=N2.C=CC(Br)=C=O
product: C/C=C(/Br)C(=O)C1NOC12N=N2
reaction energy: -32.7 ± 0.8 kcal/mol
barrier: 52.0 ± 0.8 kcal/mol